Calculated reaction energies (gas phase, electronic energies; products apart, ions in contact)

{
 "reactant": "N=NC(N)(S)C=S",
 "reactions_kj_mol": [
  {
   "product": "N/N=C(/N)SC=S",
   "reaction_energy": -61,
   "error": 2
  },
  {
   "product": "N=NC([NH3+])([S-])C=S",
   "reaction_energy": 36,
   "error": 2,
   "type": "[1,3] hydrogen shift"
  },
  {
   "product": "N=[NH+]C(N)([S-])C=S",
   "reaction_energy": 56,
   "error": 2,
   "type": "[1,3] hydrogen shift"
  },
  {
   "product": "N/C(C=S)=N/NS",
   "reaction_energy": -6,
   "error": 2,
   "type": "[1,3] shift of a group"
  },
  {
   "product": "N=N[C@]1(N)S[C@@H]1S",
   "reaction_energy": -10,
   "error": 2
  },
  {
   "product": "N#[NH+].N/C(S)=C\\[S-]",
   "reaction_energy": 74,
   "error": 9
  },
  {
   "product": "N#N.N/C(S)=C/S",
   "reaction_energy": -233,
   "error": 2,
   "type": "loss of nitrogen"
  }
 ]
}